Calculated relative energies of isomers, kJ/mol (electronic energies, gas phase; best shapes found; machine-learned potential, ±2 kJ/mol)

| isomer | energy |
|---|---|
| Nc1ccc(CSC[SiH3])cc1 | 0 |
| NC1=CCC2=CC1[SiH2]CSC2 | 90 |
| N=C1C=CC(CSC[SiH3])=CC1 | 111 |

---

| isomer | energy |
|---|---|
| CC1=NC(C)(C)CC1 | 0 |
| CC1=NCC(C)CC1 | 17 |
| C=C1CCC(C)(C)N1 | 36 |
| C=C1CCC(C)(N)C1 | 46 |
| C=C(C)CCC(C)=N | 82 |
| C=C(C)CCC(=C)N | 96 |

---

| isomer | energy |
|---|---|
| CC(C)(Cl)NC/C=N/O | 0 |
| CC(C)(Cl)NCCN=O | 58 |
| CC(C)(Cl)N1CC[NH+]1[O-] | 180 |

---

| isomer | energy |
|---|---|
| C=C=C1C=CNC1=N | 0 |
| C=C=C(C=C)N=C=N | 95 |
| C=C=C1C(=N)N2CC12 | 197 |
| C=CC(C=C)=C1N=N1 | 242 |
| C=C=C(C=C)C1=NN1 | 281 |

---

| isomer | energy |
|---|---|
| CP(C)CSCS(C)(=O)=O | 0 |
| CP(C)CSC=S(C)(=O)O | 189 |
| C=S(=O)(O)CSCP(C)C | 197 |
| C=S(C)(=O)OSCP(C)C | 259 |

---

| isomer | energy |
|---|---|
| CCSCS(C)(=O)=O | 0 |
| CCSC=S(C)(=O)O | 177 |
| C=S(=O)(O)CSCC | 199 |